Computed activation energies (gas phase, electronic energies; closed-shell steps only)

# NCC1=NCC(=O)CO1

| product | barrier (kJ/mol) | kind |
|---|---|---|
| O=C1CNC2(CN2)OC1 | 261 ± 3 |  |
| C=C1N=CC(=O)CO1.N | 273 ± 3 | loss of ammonia |
| C=C=O.C=NC(=O)CN | 279 ± 3 | retro-[4+2] cycloaddition |
| N/C=C1/NCC(=O)CO1 | 281 ± 3 | [1,3] hydrogen shift |
| NCC1=NC=C(O)CO1 | 296 ± 3 | [1,3] hydrogen shift |
| NC=C=NCC(=O)CO | 325 ± 3 |  |
| NC/C=N/CC(=O)C=O | 342 ± 3 |  |
| C=N/C(=C\N)OCC=O | 393 ± 3 |  |

# C=NCC(C)(F)Cl

| product | barrier (kJ/mol) | kind |
|---|---|---|
| C=NCC(=C)F.Cl | 230 ± 2 | loss of hydrogen chloride |
| C=N/C=C(/C)F.Cl | 232 ± 2 | loss of hydrogen chloride |
| C=N/C=C(/C)Cl.F | 272 ± 2 | loss of hydrogen fluoride |
| C=NCC(=C)Cl.F | 274 ± 2 | loss of hydrogen fluoride |
| C=N/C=C(\C)Cl.F | 280 ± 2 | loss of hydrogen fluoride |
| C=C(F)Cl.C=NC | 289 ± 2 |  |
| C=NC(C)(F)CCl | 307 ± 2 |  |
| C=NCC(F)CCl | 337 ± 2 |  |

# CC/C=C(/O)CNC

| product | barrier (kJ/mol) | kind |
|---|---|---|
| CCCC(=O)CNC | 260 ± 2 | [1,3] hydrogen shift |
| CCCC1(O)CN1C | 312 ± 2 |  |
| CNC[C@@]1(O)C[C@H]1C | 324 ± 9 |  |
| C.C=C/C(O)=C\NC | 346 ± 9 | loss of methane |
| CCC=C=CNC.O | 357 ± 2 | loss of water |
| CCC=C=O.CNC | 411 ± 2 | loss of dimethylamine |

# CC1=C2OCN(O2)SC1

| product | barrier (kJ/mol) | kind |
|---|---|---|
| C=C(C)C(=O)OCN=S | 24 ± 3 |  |

# C[C@@H]1C(=O)[C@H]1CCCO

| product | barrier (kJ/mol) | kind |
|---|---|---|
| C/C=C/CCCO.[C-]#[O+] | 167 ± 2 | retro-[2+1] cycloaddition |
| C=C/C(O)=C\CCCO | 193 ± 2 |  |
| C=CC[C@@H]1C(=O)[C@H]1C.O | 311 ± 2 | loss of water |
| C/C(C=O)=C/CCCO | 324 ± 2 |  |
| C/C=C(\C=O)CCCO | 325 ± 2 |  |
| C=O.CC[C@@H]1C(=O)[C@H]1C | 402 ± 2 | loss of formaldehyde |

# N[C@@H]1O[C@H](Cl)C1=O

| product | barrier (kJ/mol) | kind |
|---|---|---|
| [Cl-].[NH2+]=CC(=O)C=O | 62 ± 2 | loss of chloride |
| N=CC(=O)C(O)Cl | 248 ± 2 |  |